Easiest reactions found, calculated (gas phase, no zero-point energy; products apart; from a machine-learned potential)

reaction, reaction energy, barrier (kcal/mol)
C=C=C(CCC)ON=C -> C#N.C=CC(=O)CCC | -54.7 ± 0.6 | 22.9 ± 0.7
C=C=C(CCC)ON=C -> C=NC(=C)C(=O)CCC | -58.4 ± 0.6 | 29.0 ± 2.1